[1,5] shift of a group, calculated (electronic energies, gas phase; closed-shell steps only; machine-learned potential)

barrier, reaction energy in kcal/mol
CP1C/C1=N/C=S | C=C1N=CSP1C | 6.8 ± 0.5 | -43.2 ± 0.5
CC1=NC(C=O)C=C1 | CC1=CC(C=O)C=N1 | 19.9 ± 0.6 | 3.4 ± 0.6
CC1=NC(C=O)C=C1 | Cc1cccn1C=O | 25.6 ± 0.6 | -19.6 ± 0.6
COC1(C)C=C(SC)C(S)=N1 | COC1=NC(S)=C(SC)C1C | 36.3 ± 0.8 | -10.6 ± 0.8
NC([O-])/C=C\c1ccco1 | NC1C=CO/C1=C/C=C/[O-] | 44.8 ± 0.7 | -4.4 ± 0.7
NCOC1C=CC=C1Cl | NCOC1(Cl)C=CC=C1 | 47.0 ± 0.7 | -0.2 ± 0.6
C=C=C=C(N)C(F)Cl | N/C(C#CCCl)=C\F | 50.2 ± 0.6 | -4.7 ± 0.6
C#C/C(C)=N\SCCC | CCCC=C=C(C)N=S | 64.2 ± 0.6 | 15.3 ± 2.1
CCSC#CC(=N)N | CCNC(N)=C=C=S | 68.5 ± 0.6 | -6.7 ± 0.6
COC1=C(C(=O)CO)[SiH2]1 | CO/C(CO)=C1/[SiH2]C1=O | 71.3 ± 0.7 | 12.2 ± 0.7
C=C/N=C(/OC)SC | CC/C=N/C(=S)OC | 72.3 ± 0.6 | -8.6 ± 0.6
O=C1CCC=C1CCl | C=C/C(CCl)=C1\CO1 | 79.8 ± 0.6 | 54.1 ± 0.6